Loss of methylamine, calculated barrier and reaction energy (electronic energies, gas phase; products apart; closed-shell steps only; machine-learned potential, ±0.7 kcal/mol)

barrier, reaction energy in kcal/mol
- CNC1(F)C=CCCC1 → CN.FC1=CC=CCC1: 56.9, 24.8
- CC[C@@H](OC)[C@@H](C)OCN → CCC(OC)C(C)=O.CN: 67.5, 6.2
- CNO[C@@H](C)[C@@H](N)NO → CC(=O)C(N)NO.CN: 76.1, -29.9
- C[C@@](O)(CF)[C@](O)(F)CN → CC(O)(CF)C(=O)F.CN: 94.5, 13.2
- C=CC(O)(C=O)CN → C=CC(=O)C=O.CN: 94.7, 18.2